Computed reactant, transition state and product (electronic energies, gas phase; ±0.7 kcal/mol)

C[C@]1([C@H]2N[C@H]2Cl)CO1 → CC1(/C=[NH+]\[CH-]Cl)CO1 (ring opening)

Start (Å)
C 0.297 -1.606 0.309
C 0.302 -0.358 -0.524
C -0.422 0.853 -0.020
N -1.309 0.674 1.142
C -0.143 1.512 1.272
Cl 1.121 0.997 2.369
C 0.472 -0.467 -1.975
O 1.551 -0.022 -1.148
H -0.722 -1.967 0.435
H 0.892 -2.366 -0.192
H 0.713 -1.423 1.296
H -0.745 1.531 -0.802
H -2.152 1.230 1.079
H -0.272 2.581 1.334
H 0.054 0.291 -2.627
H 0.606 -1.448 -2.415

Saddle point (Å), 41.6 kcal/mol above the start
C 0.264 -1.520 0.238
C 0.148 -0.303 -0.636
C -0.748 0.787 -0.191
N -1.053 0.974 1.137
C 0.136 1.464 1.539
Cl 0.977 0.800 2.901
C 0.373 -0.441 -2.079
O 1.395 0.112 -1.251
H -0.708 -1.999 0.351
H 0.957 -2.223 -0.218
H 0.635 -1.261 1.227
H -1.259 1.376 -0.946
H -1.951 1.051 1.588
H 0.576 2.354 1.125
H -0.089 0.262 -2.763
H 0.586 -1.422 -2.488

Product (Å), 21.6 kcal/mol from the start
C 0.395 -1.601 -0.260
C -0.004 -0.226 -0.736
C -1.046 0.469 0.034
N -0.750 0.907 1.268
C 0.412 0.913 1.927
Cl 0.456 1.751 3.427
C 0.218 0.146 -2.133
O 1.120 0.609 -1.129
H -0.414 -2.307 -0.442
H 1.288 -1.935 -0.785
H 0.605 -1.591 0.810
H -2.079 0.514 -0.260
H -1.526 1.287 1.795
H 1.336 0.753 1.404
H -0.398 0.914 -2.582
H 0.630 -0.595 -2.808

Bond lengths, start to saddle to product (Å; atoms in order): C3–C5 1.48, 2.06, 2.43


C[BH2-]O/C(OCCCO)=[O+]\C → CBOC(=O)OC.CCCO

Start (Å)
C -1.612 0.569 -0.597
O -1.772 -0.755 -0.019
C -0.753 -1.308 0.577
O 0.306 -0.795 0.927
O -0.992 -2.585 0.775
C 0.031 -3.296 1.493
C -0.769 0.501 -1.848
C -0.619 1.877 -2.458
O 0.124 1.724 -3.658
H -2.633 0.866 -0.815
H -1.186 1.231 0.149
H 0.956 -3.291 0.925
H -0.354 -4.303 1.598
H 0.194 -2.838 2.464
H 0.222 0.119 -1.605
H -1.231 -0.169 -2.574
H -0.100 2.535 -1.757
H -1.604 2.305 -2.668
H 0.285 2.593 -4.028
C 2.116 0.481 2.241
B 0.802 0.770 1.399
H 2.539 1.430 2.579
H 1.933 -0.120 3.135
H 2.891 -0.017 1.653
H -0.159 1.159 2.019
H 0.972 1.345 0.350

Saddle point (Å), 49.2 kcal/mol above the start
C -1.267 1.199 -0.560
O -1.839 -0.523 0.338
C -0.985 -1.318 0.772
O 0.075 -1.017 1.411
O -1.197 -2.609 0.537
C -0.265 -3.525 1.130
C -0.390 0.671 -1.641
C -0.032 1.818 -2.580
O 0.683 1.250 -3.660
H -2.332 1.110 -0.705
H -0.990 2.149 -0.128
H 0.727 -3.381 0.715
H -0.645 -4.510 0.882
H -0.231 -3.388 2.207
H 0.533 0.262 -1.232
H -0.899 -0.113 -2.194
H 0.577 2.552 -2.045
H -0.940 2.318 -2.933
H 0.933 1.952 -4.263
C 1.820 0.686 2.136
B 0.275 0.431 1.847
H 2.011 1.737 2.360
H 2.154 0.113 3.005
H 2.465 0.406 1.299
H -0.519 0.693 2.720
H -0.140 1.066 0.846

Product (Å), -37.7 kcal/mol from the start
C -1.108 1.851 -0.528
O -2.400 -1.069 1.416
C -1.334 -1.485 1.082
O -0.127 -1.014 1.518
O -1.191 -2.471 0.209
C 0.124 -2.891 -0.184
C -0.366 0.747 -1.267
C 0.390 1.264 -2.468
O 1.075 0.162 -3.051
H -1.790 2.378 -1.194
H -0.414 2.585 -0.116
H 0.642 -2.091 -0.707
H -0.045 -3.725 -0.855
H 0.699 -3.212 0.679
H 0.352 0.265 -0.604
H -1.064 -0.023 -1.599
H 1.099 2.037 -2.156
H -0.305 1.712 -3.185
H 1.587 0.478 -3.797
C 1.376 0.554 2.763
B -0.038 -0.025 2.478
H 1.391 1.594 2.419
H 1.574 0.599 3.834
H 2.182 0.019 2.265
H -1.028 0.344 3.017
H -1.700 1.444 0.291

Changing bonds at start, saddle and product (Å; atoms numbered as listed): C1–O2 1.45, 2.02, 3.74; B21–H26 1.21, 1.26, 3.11; C1–H26 2.86, 1.81, 1.09